Computed reactions, easiest found (gas phase, electronic energies; reactants and products apart; closed-shell steps only; from a machine-learned potential, ±0.03 eV)

reaction, barrier, reaction energy (eV)
CC(=O)CC(N)CC=O >> CC1=C[C@@H](N)C[C@@H](O)O1  1.70  0.07
CC(=O)CC(N)CC=O >> C=CO.CC(=O)CC=N  1.99  1.31
CC(=O)CC(N)CC=O >> CC(=O)C[C@@H]1C[C@H](O)N1  2.21  0.49
CC(=O)CC(N)CC=O >> C[C@@H]1C[C@@H](N)CC(=O)O1  2.43  -0.65
CC(=O)CC(N)CC=O >> C=C(O)CC(N)CC=O  3.06  0.40
CC(=O)CC(N)CC=O >> C/C(O)=C/C(N)CC=O  3.16  0.37
CC(=O)CC(N)CC=O >> CC(=O)CC(N)/C=C\O  3.30  0.23
CC(=O)CC(N)CC=O >> CC(C)=O.N=CCC=O  4.43  0.93
CCC(C)(C)C(C)(Cl)[SiH2]C >> C=C([SiH2]C)C(C)(C)CC.Cl  2.00  0.65
CCC(C)(C)C(C)(Cl)[SiH2]C >> CCC(C)(C)/C(C)=[SiH]/C.Cl  2.74  1.60
CCC(C)(C)C(C)(Cl)[SiH2]C >> C[SiH2]CCC(C)(C)C(C)Cl  3.53  -0.23
CCC(C)(C)C(C)(Cl)[SiH2]C >> CC[C@@](C)(C[SiH2]C)[C@H](C)Cl  4.40  -0.12
CC1(C)C(=O)CCCN1O >> CC1(C)N=CCCC1=O.O  2.74  -1.07
CC1(C)C(=O)CCCN1O >> CC(C)=C(O)CC/C=N/O  2.76  0.64
CC1(C)C(=O)CCCN1O >> CC1(C)C(O)=CCCN1O  3.16  0.41
CC1(C)C(=O)CCCN1O >> C=CCN(O)C(C)(C)C=O  3.69  1.21
CC1(C)C(=O)CCCN1O >> CCCN1OC(=O)C1(C)C  3.71  0.18
CC1(C)C(=O)CCCN1O >> C=NC(C)(C)C(=O)CCO  4.05  -0.52
C/C(O)=C(\O)P.CC1=CN(S)C1 >> C=C(O)[C@@](O)(P)[C@@H]1[C@@H](C)CN1S  1.41  -1.34